Easiest reactions found, calculated (gas phase, no zero-point energy; reactants and products apart; closed-shell steps only; from a machine-learned potential)

{"reactant": "COC(N)=S", "reactions_kcal_mol": [{"product": "COC(=N)S", "reaction_energy": 12.6, "barrier": 44.9, "error": 0.4, "type": "[1,3] hydrogen shift"}, {"product": "CSC(N)=O", "reaction_energy": -13.3, "barrier": 52.2, "error": 0.3, "type": "[1,3] shift of a group"}, {"product": "CO.N=C=S", "reaction_energy": 21.3, "barrier": 55.1, "error": 0.4, "type": "loss of methanol"}, {"product": "CN.O=C=S", "reaction_energy": -2.4, "barrier": 75.5, "error": 0.4, "type": "loss of methylamine"}, {"product": "NC1(S)CO1", "reaction_energy": 30.4, "barrier": 84.5, "error": 0.3}]}
{"reactant": "CC1=NOCN1.CCC(C)CN", "reactions_kcal_mol": [{"product": "CCC(C)CN/C(C)=N\\OCN", "reaction_energy": -11.1, "barrier": 57.4, "error": 0.9}, {"product": "C1=NOCN1.CCC(C)CNC", "reaction_energy": 13.4, "barrier": 101.2, "error": 0.9}]}
{"reactant": "BN(C)CC(O)(C#C)OC", "reactions_kcal_mol": [{"product": "BN(C)CC(O)=C=C.C=O", "reaction_energy": 15.0, "barrier": 49.2, "error": 0.7, "type": "loss of formaldehyde"}, {"product": "COC1(O)C=CBN(C)C1", "reaction_energy": -44.6, "barrier": 51.5, "error": 0.7}, {"product": "BN(C)CC(=O)OC.C#C", "reaction_energy": -1.8, "barrier": 60.0, "error": 0.7, "type": "loss of acetylene"}, {"product": "BN(C)/C=C(\\C#C)OC.O", "reaction_energy": 16.2, "barrier": 70.5, "error": 0.7, "type": "loss of water"}, {"product": "BN(C)CC1(OC)OC1=C", "reaction_energy": 2.1, "barrier": 78.0, "error": 0.7}]}
{"reactant": "NCC(C=O)=C1CCCCC1", "reactions_kcal_mol": [{"product": "C=N.OC=C=C1CCCCC1", "reaction_energy": 46.6, "barrier": 64.3, "error": 0.8}, {"product": "C=CCCC/C=C(/C=O)CN", "reaction_energy": 20.7, "barrier": 82.3, "error": 0.8}, {"product": "C=C(CCCC)/C(C=O)=C\\N", "reaction_energy": 9.1, "barrier": 87.5, "error": 2.1}, {"product": "C=C(CCCC)C(=C=O)CN", "reaction_energy": 19.4, "barrier": 94.0, "error": 2.2}, {"product": "NCC1=CO[C@@H]2CCC[C@@H]1C2", "reaction_energy": 63.7, "barrier": 99.2, "error": 0.9}]}